Loss of acetylene, calculated barrier and reaction energy (gas phase, electronic energies; products apart; closed-shell steps only; ±0.6 kcal/mol)

barrier, reaction energy in kcal/mol
C=CO/C(=C/CC)[SiH2]F → C#C.CCCC(=O)[SiH2]F: 65, +26
C#CC(=C=C(O)NCC)CC → C#C.CCC#C/C(O)=N/CC: 53, +19
C=CC(SC)C(=C)N → C#C.CS/C=C(\C)N: 71, +37
C=CC(Cl)=C=C(C)C → C#C.CC(C)C#CCl: 81, +51
C=CC(C)(C)C=C=O → C#C.CC(C)=CC=O: 78, +34